Computed reactions, easiest found (gas phase, electronic energies; relative to separate molecules; products apart, ions in contact; closed-shell steps only)

reaction, barrier, reaction energy (kcal/mol)
CON(C)C(N)OC(=O)Cl >> C=NC(N)OC(=O)Cl.CO  61.2 ± 0.7  -15.0 ± 0.7
CON(C)C(N)OC(=O)Cl >> CON(C)[C@@H]1N[C@](O)(Cl)O1  63.2 ± 0.7  24.0 ± 0.7
CON(C)C(N)OC(=O)Cl >> C/N=C(\N)OC(=O)Cl.CO  66.8 ± 0.7  -20.2 ± 0.7
NCSC(Br)CCl >> NCBr.S=CCCl  41.8 ± 0.5  18.7 ± 0.5
NCSC(Br)CCl >> C=N.SC(Br)CCl  44.4 ± 0.5  23.3 ± 0.5
NCSC(Br)CCl >> C=C(Br)SCN.Cl  66.3 ± 0.5  18.7 ± 0.5
NCSC(Br)CCl >> NCSCC(Cl)Br  76.3 ± 0.5  1.4 ± 0.5
CC(Br)[OH+]C(C)(C)C >> Br.C/C=[O+]/C(C)(C)C  34.4 ± 0.6  -2.9 ± 0.6
OC#CBNS >> O[C]C1BNS1  47.9 ± 0.4  27.5 ± 0.4
OC#CBNS >> O=C=CBNS  58.3 ± 0.5  -34.6 ± 0.4
OC#CBNS >> OC1=CB1NS  62.1 ± 0.4  -5.8 ± 0.4
OC#CBNS >> OC#CB1NS1.[H][H]  68.0 ± 0.5  34.8 ± 0.4
OC#CBNS >> N=BC#CO.S  82.3 ± 0.4  9.1 ± 0.4
CCC(O)C#N.NC(O)CCl >> CC[C@@H](O)C(=N)N[C@H](O)CCl  52.5 ± 0.8  -17.0 ± 0.8
S[C@@]12CO[C@@H](C1)O[C@H]2Cl >> Cl.S=C1C[C@@H]2OC[C@H]1O2  50.9 ± 0.6  17.4 ± 0.6
S[C@@]12CO[C@@H](C1)O[C@H]2Cl >> Cl.O=CC1(S)C=COC1  62.8 ± 0.6  19.8 ± 0.6
S[C@@]12CO[C@@H](C1)O[C@H]2Cl >> C[C@@H]1OCC(=S)[C@H](Cl)O1  73.9 ± 0.6  10.9 ± 0.6
S[C@@]12CO[C@@H](C1)O[C@H]2Cl >> OC[C@]1(S)C=CO[C@H]1Cl  76.0 ± 0.7  10.5 ± 0.6
BrC1=CNO1 >> N=CC(=O)Br  16.7 ± 0.4  -69.5 ± 0.3
BrC1=CNO1 >> BrC1[C]ON1  51.8 ± 0.3  35.5 ± 0.4
BrC1=CNO1 >> BrC1[C]NO1  62.4 ± 0.4  26.9 ± 0.3
CCCOCC(N)=S >> CCCOCC(=N)S  41.6 ± 0.6  13.9 ± 0.6
CCCOCC(N)=S >> C=C(N)S.CCC=O  57.9 ± 0.6  21.5 ± 0.6
CCCOCC(N)=S >> C=CC.NC(=S)CO  75.9 ± 0.6  16.5 ± 0.6
CCCOCC(N)=S >> CCCO/C=C(/[NH3+])[S-]  77.8 ± 0.6  39.8 ± 0.6
CCCOCC(N)=S >> N=C=S.[CH2-][OH+]CCC  97.2 ± 0.6  103.5 ± 0.6
CC(=C=N)C1C=NCC1 >> C[C@@]1(C=N)[C@@H]2CC=N[C@@H]21  57.6 ± 2.1  -1.7 ± 0.6
CC(=C=N)C1C=NCC1 >> C[C@@H]1C(=N)[C@H]2N=CC[C@@H]12  60.3 ± 0.7  -7.9 ± 0.6
CC(=C=N)C1C=NCC1 >> C[C@@]1([C@@H]2C=NCC2)C=N1  66.1 ± 0.6  15.9 ± 0.6
CC(=C=N)C1C=NCC1 >> C=C1C(=N)N2CCC1C2  70.2 ± 2.1  -10.1 ± 0.6
CC(=C=N)C1C=NCC1 >> CC/N=C\C=C(\C)C#N  78.5 ± 0.6  -10.2 ± 0.6
CC1(C)CC=NO1 >> C=C(C)C/C=N\O  65.4 ± 0.5  15.1 ± 0.5
CC1(C)CC=NO1 >> CC1(C)C=C[N-][OH+]1  72.0 ± 0.6  56.4 ± 0.5
CC1(C)CC=NO1 >> CC1(C)C[C]NO1  73.2 ± 0.5  35.1 ± 0.5
CC1(C)CC=NO1 >> C=C(C)CCN=O  80.5 ± 0.5  31.4 ± 0.5
CC1(C)CC=NO1 >> CC(C)/C=C\N=O  81.1 ± 0.6  28.4 ± 0.5
CC1(C)CC=NO1 >> CC(C)=CCN=O  85.3 ± 0.5  30.1 ± 0.5
C=C1OCC(=O)C1S >> C[C@@]12OCC(=O)[C@@H]1S2  38.6 ± 0.6  -6.2 ± 0.6
C=C1OCC(=O)C1S >> C=C1OC[C@@]2(O)S[C@@H]12  39.5 ± 0.6  6.7 ± 0.6
C=C1OCC(=O)C1S >> O=C1C=C(CS)OC1  47.3 ± 0.6  -10.7 ± 0.6
C=C1OCC(=O)C1S >> C=C(OC)C1SC1=O  69.4 ± 0.6  21.3 ± 0.6
C=C1OCC(=O)C1S >> C=C1[OH+]CC([O-])=C1S  69.5 ± 0.6  51.4 ± 0.6
C=C1OCC(=O)C1S >> C=C1OCC(O)=C1S  73.4 ± 0.6  -0.2 ± 0.6
C=C1N[C@@H](O)C(C)(C)[C@H]1O >> C=C1N=CC(C)(C)C1O.O  48.9 ± 0.7  13.8 ± 0.7
C=C1N[C@@H](O)C(C)(C)[C@H]1O >> CC1=N[C@@H](O)C(C)(C)[C@H]1O  76.1 ± 0.7  -5.6 ± 0.7
C=C1N[C@@H](O)C(C)(C)[C@H]1O >> C[C@]12CC[C-]([NH2+][C@H]1O)[C@@H]2O  102.2 ± 0.8  56.4 ± 0.7
C=C1N[C@@H](O)C(C)(C)[C@H]1O >> C=C(/N=C\O)C(O)C(C)C  107.1 ± 0.7  8.8 ± 0.7